Loss of ketene, calculated (gas phase, electronic energies; products apart; closed-shell steps only; machine-learned potential, ±2 kJ/mol)

reaction energy, barrier in kJ/mol
C=C=C(C(=C)O)C(C)C>>C=C=CC(C)C.C=C=O  85  320
O=C1CC2([BH2-][NH2+]2)O1>>C=C=O.N[BH2-]C#[O+]  37  167
C=COC(=C)SC=N>>C=C=O.C=CNC=S  -21  195
C=CO[C@@]1(C)C[C@@H]2CC2=C1C>>C=C=O.CC1=C(C)[C@H]2C[C@H]2C1  -133  171